Calculated start, saddle point and product (gas phase, electronic energies; ±0.5 kcal/mol)

CC1(C)[C@]2(C)CCO[C@]12O → CC1(C)C(=O)C1(C)CCO

Reactant (Å):
C -2.23 0.07 0.41
C -0.83 0.50 0.02
C -0.62 1.98 0.12
C 0.33 -0.48 0.35
C 0.08 -1.74 1.13
C 1.72 0.14 0.41
C 2.08 0.30 -1.07
O 0.85 0.39 -1.80
C -0.14 -0.28 -1.06
O -0.87 -1.19 -1.78
H -2.96 0.66 -0.15
H -2.42 -0.98 0.20
H -2.40 0.26 1.47
H 0.33 2.30 -0.31
H -0.65 2.31 1.16
H -1.41 2.51 -0.42
H -0.83 -2.24 0.81
H 0.91 -2.44 0.99
H 0.00 -1.53 2.20
H 2.41 -0.53 0.91
H 1.74 1.09 0.94
H 2.65 -0.56 -1.43
H 2.65 1.21 -1.29
H -0.25 -1.82 -2.17

Transition state (Å), 47 kcal/mol above it:
C -2.27 0.03 0.53
C -0.91 0.47 0.06
C -0.72 1.96 0.08
C 0.30 -0.48 0.38
C 0.11 -1.71 1.23
C 1.69 0.13 0.34
C 2.08 0.07 -1.14
O 0.84 0.31 -1.85
C -0.30 -0.39 -0.99
O -0.70 -1.23 -1.90
H -3.04 0.59 -0.00
H -2.46 -1.03 0.33
H -2.39 0.21 1.60
H 0.22 2.28 -0.37
H -0.76 2.34 1.11
H -1.52 2.44 -0.48
H -0.81 -2.23 0.99
H 0.93 -2.42 1.05
H 0.11 -1.47 2.29
H 2.39 -0.45 0.94
H 1.72 1.15 0.71
H 2.45 -0.92 -1.41
H 2.80 0.83 -1.45
H 0.40 -0.57 -2.43

Product (Å), at 12 kcal/mol:
C -2.32 -0.24 1.02
C -1.22 0.35 0.17
C -1.24 1.87 0.14
C 0.20 -0.38 0.10
C 0.32 -1.73 0.78
C 1.50 0.41 0.11
C 2.46 -0.05 -0.98
O 2.00 0.28 -2.27
C -0.72 -0.30 -1.04
O -0.89 -0.56 -2.21
H -3.28 0.10 0.65
H -2.32 -1.33 1.00
H -2.21 0.08 2.05
H -0.55 2.28 -0.60
H -0.99 2.27 1.12
H -2.24 2.20 -0.13
H -0.53 -2.38 0.56
H 1.21 -2.24 0.44
H 0.39 -1.61 1.86
H 1.97 0.29 1.09
H 1.32 1.48 -0.03
H 2.65 -1.12 -0.89
H 3.41 0.46 -0.86
H 1.21 -0.23 -2.47

Changing bonds at start, saddle and product (Å; atoms numbered as listed): O8–C9 1.40, 1.59, 3.05; O10–H24 0.96, 1.39, 2.14; O8–H24 2.49, 1.14, 0.96